Calculated reactions, lowest barriers found (gas phase, electronic energies; reactants and products apart; closed-shell steps only)

From CC(C)(CF)C(=O)P
- CC(C)(CF)C(O)=P: Ea = 196 ± 2 kJ/mol   ΔE +20 ± 2 kJ/mol
- CC(C)(CF)C1OP1: Ea = 259 ± 9 kJ/mol   ΔE +23 ± 2 kJ/mol
- CC(C)(CF)PC=O: Ea = 310 ± 9 kJ/mol   ΔE +15 ± 2 kJ/mol
- CC(C)CF.O=C=P: Ea = 311 ± 2 kJ/mol   ΔE +43 ± 2 kJ/mol
- C=C(C)CF.O=CP: Ea = 332 ± 3 kJ/mol   ΔE +129 ± 2 kJ/mol
- C[C@]1(CF)C[C@]1(O)P: Ea = 335 ± 2 kJ/mol   ΔE +84 ± 2 kJ/mol
- CCC(C)(F)C(=O)P: Ea = 350 ± 2 kJ/mol   ΔE -18 ± 2 kJ/mol

From C=COC1=COC1C
- C=CO/C(C=O)=C\C: Ea = 110 ± 1 kJ/mol   ΔE -121 ± 1 kJ/mol
- C#COC=C.CC=O: Ea = 274 ± 1 kJ/mol   ΔE +86 ± 1 kJ/mol

From COCCS(=O)(=O)Cl.Cl
- CO.O=S(=O)(Cl)CCCl: Ea = 235 ± 3 kJ/mol   ΔE -3 ± 3 kJ/mol
- CCl.O=S(=O)(Cl)CCO: Ea = 239 ± 3 kJ/mol   ΔE -23 ± 3 kJ/mol
- COCCCl.O=S(O)Cl: Ea = 249 ± 3 kJ/mol   ΔE +17 ± 3 kJ/mol
- COCCS(=O)Cl.OCl: Ea = 297 ± 3 kJ/mol   ΔE +214 ± 3 kJ/mol

From C=C1CCCC(=O)C1=O
- C=C1CCCC1=O.[C-]#[O+]: Ea = 250 ± 2 kJ/mol   ΔE -3 ± 2 kJ/mol
- C=CC(=C)C(=O)C(=C)O: Ea = 311 ± 2 kJ/mol   ΔE +80 ± 2 kJ/mol
- C#CCCCC(O)=C=O: Ea = 357 ± 2 kJ/mol   ΔE +219 ± 2 kJ/mol